Computed reactions, easiest found (gas phase, electronic energies; products apart; closed-shell steps only; from a machine-learned potential)

{
 "reactant": "SC1CSCC12CC2",
 "reactions_ev": [
  {
   "product": "C=C(S)C1(CS)CC1",
   "barrier": 3.1,
   "reaction_energy": 0.67,
   "error": 0.09
  },
  {
   "product": "C=C1CCSCC1S",
   "barrier": 3.28,
   "reaction_energy": -0.39,
   "error": 0.09
  },
  {
   "product": "CSCC1(C=S)CC1",
   "barrier": 3.33,
   "reaction_energy": 0.65,
   "error": 0.02
  },
  {
   "product": "S=CCSCC1CC1",
   "barrier": 3.46,
   "reaction_energy": 0.81,
   "error": 0.03
  }
 ]
}


{
 "reactant": "C=C=C=C(/N=C/C)C(C)=O",
 "reactions_ev": [
  {
   "product": "CC(=O)C1=NC(C)CC#C1",
   "barrier": 1.61,
   "reaction_energy": 0.61,
   "error": 0.03,
   "type": "ring closure (ring of 6)"
  },
  {
   "product": "C=CC#CC(C)=O.CC#N",
   "barrier": 1.77,
   "reaction_energy": -0.21,
   "error": 0.03
  },
  {
   "product": "CC#C/C([N+]#CC)=C(/C)[O-]",
   "barrier": 2.61,
   "reaction_energy": 0.51,
   "error": 0.03,
   "type": "[1,6] hydrogen shift"
  },
  {
   "product": "C/C=N/[C@]12C#CC[C@@]1(C)O2",
   "barrier": 3.81,
   "reaction_energy": 2.52,
   "error": 0.03
  }
 ]
}


{
 "reactant": "N=C1COC([SiH3])=C1O",
 "reactions_ev": [
  {
   "product": "[NH2+]=C1COC([SiH3])=C1[O-]",
   "barrier": 0.92,
   "reaction_energy": 0.58,
   "error": 0.03,
   "type": "[1,4] hydrogen shift"
  },
  {
   "product": "O=C([SiH3])/C(O)=C1\\CN1",
   "barrier": 2.72,
   "reaction_energy": 1.26,
   "error": 0.02,
   "type": "[1,5] shift of a group"
  },
  {
   "product": "N=C1COC([SiH3])C1=O",
   "barrier": 3.07,
   "reaction_energy": 0.09,
   "error": 0.03
  },
  {
   "product": "N=C1[CH-][O+]=C([SiH3])C1O",
   "barrier": 3.11,
   "reaction_energy": 1.93,
   "error": 0.09,
   "type": "hydrogen shift"
  },
  {
   "product": "Nc1coc([SiH3])c1O",
   "barrier": 3.26,
   "reaction_energy": -0.27,
   "error": 0.02,
   "type": "[1,3] hydrogen shift"
  },
  {
   "product": "N=C1CO[SiH2]C=C1O",
   "barrier": 3.31,
   "reaction_energy": -1.89,
   "error": 0.03
  }
 ]
}